Loss of ammonia, calculated (gas phase, no zero-point energy; closed-shell steps only; ±0.6 kcal/mol)

(barrier; kcal/mol)
C/C(=C\Br)O[C@@H](CN)[C@H](C)N → C=CC(CN)O/C(C)=C/Br.N: 71.3
C=CC(O)CCN → C=CC(O)C=C.N: 72.9
COCOC(C)(C)N → C=C(C)OCOC.N: 73.2
CN(CCN)OCN → C=CN(C)OCN.N: 73.6
C/C(F)=C/C(C)(N)[SiH3] → C=C([SiH3])/C=C(/C)F.N: 73.8
C/C=C/[C@@]1(C)C[C@@H](C)[C@]1(C)N → C/C=C/C1(C)CC(C)=C1C.N: 79.0